[3,3] sigmatropic shift: 12 computed examples (gas phase, no zero-point energy)

barrier, reaction energy in eV
C=NNCC(C)=S → C=C(C)SCN=N: 1.32 ± 0.02, +0.11 ± 0.02
CC#CCN1CC=C1C → C=C=C(C)C1CN=C1C: 1.33 ± 0.03, -0.60 ± 0.03
C=C=C(C)OC1=NC1(C)C → CC#CCN1C(=O)C1(C)C: 1.35 ± 0.03, -0.67 ± 0.03
C=C1NCC(Br)(N=S)N1O → O/N=C1\CSN=C(Br)CN1: 0.76 ± 0.09, -1.30 ± 0.09
C=CC(C)(OC)O/C=N/C → CO/C(C)=C/CN(C)C=O: 1.27 ± 0.03, -0.75 ± 0.03
C=C(C)OCC(=O)C(O)=S → C=C(OCC(C)=O)C(O)=S: 1.97 ± 0.03, -0.02 ± 0.03
C=CC(O)N(C=C)CC → CC/N=C/CC/C=C/O: 1.74 ± 0.03, -0.33 ± 0.03
C=C=NC(C)(C)N=C=CO → CC(C)=N/C(=C\O)CC#N: 0.56 ± 0.03, -2.14 ± 0.03
C=CC(C)(Cl)CC(=C)C → C=C(C)CC/C=C(\C)Cl: 1.90 ± 0.03, -0.04 ± 0.03
COP(=O)(O)OCc1ccco1 → C=C1OC=CC1OP(=O)(O)OC: 1.76 ± 0.04, +0.68 ± 0.04
C#CSN(CC)C(C)=C=CC → C/C=C(C=C=S)\C(C)=N/CC: 0.77 ± 0.03, -1.98 ± 0.03
C#CCOP(=O)(O)OC → C=C=COP(=O)(O)OC: 1.66 ± 0.03, +0.01 ± 0.03